Calculated relative energies of isomers, kcal/mol (gas phase, no zero-point energy; best shapes found; ±0.5 kcal/mol)

| isomer | energy |
|---|---|
| N#C[C@@]1(Br)CC=CC[C@@H]1Br | 0 |
| N=C=C(Br)C/C=C\C=C/Br | 45 |
| C=C[C@@H]1C[C@H](Br)C(Br)=C=N1 | 61 |

---

| isomer | energy |
|---|---|
| C#CC[SiH2]S | 0 |
| C=C([SiH3])C=S | 10 |
| S=CC1C[SiH2]1 | 19 |
| S/C=C1/C[SiH2]1 | 29 |